[1,3] hydrogen shift, calculated reaction energy and barrier (gas phase, no zero-point energy; closed-shell steps only; machine-learned potential, ±0.5 kcal/mol)

reaction energy, barrier in kcal/mol
[BH3-]/[O+]=C/C=C\CC>>BOC/C=C\CC  -33  17
NC1=CSCO1>>N=C1CSCO1  -9  60
CC(C)=C1NCCO1>>CC(C)C1=NCCO1  -14  65
CC#CC(=O)/N=C(/C)O>>C=C(O)NC(=O)C#CC  8  66
C#CNCC(C)=O>>C#CNCC(=C)O  13  71
CCCC(C=O)OO>>CCC/C(=C\O)OO  10  74